Calculated relative energies of isomers, kcal/mol (gas phase, electronic energies; best shapes found)

C1=CO[SiH2]C1  0.0
O=C/C=C\[SiH3]  36.9 ± 0.3
O=CC1C[SiH2]1  41.4 ± 0.3
C1=[O+][SiH-]CC1  45.4 ± 0.4

C/C(SNC=N)=C(\C)C(=O)O  0.0
CC(=S)C(C)(CN=N)C(=O)O  21.2 ± 0.8
C/C(SN1CN1)=C(\C)C(=O)O  41.2 ± 0.8

BrCCc1cccs1  0.0
BrC/C=C1/C=CCS1  13.9 ± 0.6
BrC/C=C1\C=CCS1  15.3 ± 0.6
Br[C@H]1C[C@]12C=CCS2  31.8 ± 0.6
C=C=CC(=S)CCBr  44.6 ± 0.6
S/C=C\C=C=CCBr  49.0 ± 0.6

CC1=CC[C@H](N)N1[C@H](C)O  0.0
C=C1C[C@H](N)N([C@H](C)O)C1  8.1 ± 0.7
C[C@H](O)N1[C@@H](N)C[C@H]2C[C@H]21  17.6 ± 0.7
C[C@H](O)N[C@@H]1C[C@@H]1/C=C\N  27.5 ± 0.7

C#C[SiH]1NCO/C1=C\C  0.0
C#C[Si@]1(N=C)O[C@@H]1CC  0.2 ± 0.6
C#C[SiH](N=C)C(=O)CC  5.2 ± 0.6
C#C/[Si]([NH+]=C)=C(\[O-])CC  26.3 ± 0.6
C#C/[Si](N=C)=C(\O)CC  32.5 ± 0.6

CCC(Br)OC  0.0
COCC(C)Br  3.6 ± 0.4
COC(C)CBr  3.9 ± 0.4
COCCCBr  4.9 ± 0.4

CC(=O)CC(Br)CC(N)=O  0.0
CC(=O)CC(CBr)C(N)=O  0.0
C[C@]1(O)C[C@@H](Br)C=C(N)O1  14.0 ± 0.7
CC(=O)CC(Br)CC(=N)O  14.8 ± 0.7
CC1=C[C@H](Br)C[C@@](N)(O)O1  15.3 ± 0.7
C[C@]1(O)C[C@H](Br)C=C(N)O1  16.5 ± 0.7
CC(=O)CC(Br)/C=C(/N)O  23.1 ± 0.7

C=C(C)c1cnc(C)c(N)c1  0.0
CC1=[N+]=CC(=C(C)C)C=C1[NH-]  54.0 ± 2.2
CC(C)=C1C=N[C@]2(C)[C@@H]3[C@H]1N32  57.5 ± 0.8
CC(C)=C1C=NC(C)=C2NC12  73.4 ± 0.8
CC1=NCC(=C(C)C)C2=C1N2  95.5 ± 0.8

C[C@H]1CS[C@@H](C)C1=S  0.0
C/C=C1\SCSC1C  2.6 ± 0.6
CC1=CC(C)SCS1  2.6 ± 0.6
C/C=C/C(C)SC=S  14.6 ± 0.6
C/C=C(/CC)SC=S  15.0 ± 0.6
C/C=C(\CC)SC=S  17.3 ± 0.6
C=CC(=S)C(C)SC  18.8 ± 0.6
C=C/C(=C\C)SCS  23.1 ± 0.6
CC=C=C(C)SCS  33.6 ± 0.6

C=C1NCNN(C)C1=C=O  0.0
C=NC(=C)/C(=C\[O-])[N+](C)=N  12.6 ± 0.7
C=NC(=C)C(=C=O)N(C)N  13.7 ± 0.7